Calculated relative energies of isomers, kcal/mol (electronic energies, gas phase; best shapes found; machine-learned potential)

| isomer | energy |
|---|---|
| C=C=C(O)[C@H]1CN=C[C@@]1(C)F | 0.0 |
| C=C=C1O[C@@H]2NC[C@H]1[C@]2(C)F | 1.3 ± 0.8 |
| C=C1C(=O)C2C[NH+]1[CH-]C2(C)F | 26.6 ± 0.8 |

---

| isomer | energy |
|---|---|
| CC(=S)C(N)Cl | 0.0 |
| C/C(Cl)=C(/N)S | 0.4 ± 0.4 |
| CC(N)C(=S)Cl | 1.9 ± 0.4 |
| C[C@@]1(Cl)S[C@@H]1N | 2.1 ± 0.4 |
| CC(S)(Cl)C=N | 4.3 ± 0.4 |
| C=C(Cl)C(N)S | 9.3 ± 0.4 |

---

| isomer | energy |
|---|---|
| CONC(=S)NO | 0.0 |
| CO/N=C(/S)NO | 10.2 ± 0.5 |
| CON/C(S)=N\O | 12.5 ± 0.5 |

---

| isomer | energy |
|---|---|
| OC(S)(S)C1ON=C1F | 0.0 |
| O=N[C@@H](F)[C@H]1S[C@]1(O)S | 0.9 ± 0.6 |
| O/N=C(/F)C1OC1(S)S | 2.4 ± 0.6 |
| O=N/C(F)=C/C(O)(S)S | 5.7 ± 0.6 |

---

| isomer | energy |
|---|---|
| C/C=C(/C)OC[SiH](Cl)NC | 0.0 |
| CC(C)[C@@]1(C)N[SiH2][C@@H](Cl)O1 | 17.9 ± 0.7 |
| C/C=C(/C)OC(Cl)[SiH2]NC | 38.6 ± 0.7 |

---

| isomer | energy |
|---|---|
| CC(=O)NC(=S)NO | 0.0 |
| CC(=O)N/C(S)=N\O | 9.6 ± 0.6 |
| C/C(O)=N\C(=S)NO | 14.3 ± 0.6 |
| CC(=O)/N=C(/S)NO | 18.0 ± 0.6 |
| C/C([O-])=N/C(=S)[NH2+]O | 32.6 ± 0.6 |
| CC(=O)[NH2+]/C([S-])=N/O | 36.2 ± 0.6 |

---

| isomer | energy |
|---|---|
| C[C@H]1NC(=O)[C@H]1C[C@@H](N)S | 0.0 |
| C[C@@H](N)C1=C(O)N[C@@H](S)C1 | 1.8 ± 0.7 |
| C[C@@H](N)C(=C=O)C[C@@H](N)S | 17.9 ± 0.7 |
| C[C@@H](N)[C@@]1(C=O)C[C@@]1(N)S | 24.4 ± 0.7 |
| C[C@@H](N)C(=C=O)C[C@@H]([NH3+])[S-] | 33.1 ± 0.7 |

---

| isomer | energy |
|---|---|
| C=N[C@@](C)(O)[C@H](CBr)NO | 0.0 |
| CN1O[C@@]1(C)[C@@H](O)NCBr | 7.6 ± 0.7 |
| C=C(NO)C(C)(NC)OBr | 38.6 ± 0.7 |
| C=C(C(CBr)NO)N(C)O | 40.8 ± 0.7 |
| CN1O[C@@]1(C)[C@H](CBr)NO | 44.2 ± 0.7 |

---

| isomer | energy |
|---|---|
| CS(=O)NC(=S)Nc1ccncc1 | 0.0 |
| C[S+](O)/N=C(\[S-])Nc1ccncc1 | 5.1 ± 0.9 |
| CS(=O)/N=C(\[S-])[NH2+]c1ccncc1 | 29.2 ± 0.9 |
| CS(=O)NC(=S)/N=C1\C=CN=CC1 | 31.1 ± 0.9 |
| [CH2-][S+](O)NC(=S)Nc1ccncc1 | 34.9 ± 0.9 |
| [CH2-][S+]1NC(=S)NC2C=CN=CC2O1 | 62.9 ± 0.9 |

---

| isomer | energy |
|---|---|
| C=NOC(C)(F)/C=N/C | 0.0 |
| C=C(F)C1N(C)CN1O | 25.3 ± 0.7 |
| CN1CN2O[C@@](C)(F)[C@@H]12 | 25.8 ± 0.7 |